[R]CC(=O)NCC(=O)O: computed barriers for 8 substituents R (gas phase, electronic energies; products apart; closed-shell steps only; lowest routes found; ±4 kJ/mol)

R = nitrooxy: O=C(O)CNC(=O)CO[N+](=O)[O-] → CO[N+](=O)[O-].O=C=NCC(=O)O

R,barrier / kJ/mol,reaction energy / kJ/mol
formyl,358,76
H,368,73
4-aminophenyl,373,86
dimethoxyphosphoryl,376,77
benzyl,377,79
acetamido,380,90
propynyl,381,83
nitrooxy,383,78